Calculated barriers (gas phase, electronic energies; relative to separate molecules; ±0.5 kcal/mol)

# C=CCC#N.C=CO
1. C=CCC(=N)CC=O; barrier 24 kcal/mol  (addition)
2. N#CCCCCC=O; barrier 28 kcal/mol  (addition)
3. CC(CC#N)CC=O; barrier 29 kcal/mol  (addition)
4. CC(O)C/C=C/C#N; barrier 34 kcal/mol  (addition)
5. N#C/C=C/CCCO; barrier 38 kcal/mol  (addition)
6. C=CCC(=N)OC=C; barrier 52 kcal/mol  (addition)


# C=CCc1ccccc1.C=CO
1. CC(CC=O)Cc1ccccc1; barrier 27 kcal/mol  (addition)
2. O=CCCCCc1ccccc1; barrier 30 kcal/mol  (addition)
3. C=CC[C@]12C=C[C@H](C=C1)C[C@@H]2O; barrier 38 kcal/mol  ([4+2] cycloaddition)
4. C=CCC1(CC=O)C=CC=CC1; barrier 45 kcal/mol  (addition)
5. C=CCC1=CCC(CC=O)C=C1; barrier 47 kcal/mol  (addition)
6. C=CCC1=CC=CCC1CC=O; barrier 47 kcal/mol  (addition)
7. C=CC[C@@H]1C=CC=C[C@H]1CC=O; barrier 48 kcal/mol  (addition)